Computed reactions, easiest found (electronic energies, gas phase; products apart; closed-shell steps only)

From N#CPCC1CC=CPS1

| product | barrier (kJ/mol) | reaction energy (kJ/mol) |
|---|---|---|
| N#CP1C[C@H]2CC[C@@H]1PS2 | 213 ± 3 | -90 ± 3 |
| C1#[PH]CC2CC=CP(N1)S2 | 274 ± 3 | 202 ± 3 |
| N#CP1C[C@H]2C[C@@H]1CPS2 | 289 ± 3 | -99 ± 3 |
| C1#P(CC2CC=CPS2)N1 | 324 ± 3 | 232 ± 3 |


From COC=C=C1CPC1=O

| product | barrier (kJ/mol) | reaction energy (kJ/mol) |
|---|---|---|
| C#CC1CPC1=O.C=O | 237 ± 3 | 64 ± 3 |
| CO/C=C/C12CP1C2=O | 285 ± 9 | -53 ± 3 |
| COC=C=C1CP=C1O | 289 ± 3 | 11 ± 3 |
| CO/C=C\C1=CPC1=O | 332 ± 3 | -70 ± 3 |